Lowest calculated barriers found (gas phase, no zero-point energy; products apart; closed-shell steps only)

Start: CS[C@@]1(C)C[C@H]1C(=O)Br
1. CS/C(C)=C\C=C(/O)Br; activation energy 49 ± 1 kcal/mol, ΔE = +7 ± 1 kcal/mol
2. C=C(C/C=C(/O)Br)SC; activation energy 61 ± 1 kcal/mol, ΔE = +14 ± 1 kcal/mol
3. CSC(C)(C=C=O)CBr; activation energy 62 ± 1 kcal/mol, ΔE = +5 ± 1 kcal/mol
4. CS[C@@]1(C)C[C@H]1Br.[C-]#[O+]; activation energy 82 ± 2 kcal/mol, ΔE = +13 ± 1 kcal/mol  (loss of carbon monoxide)
5. C=C1CC1C(=O)Br.CS; activation energy 84 ± 1 kcal/mol, ΔE = +35 ± 1 kcal/mol  (loss of methanethiol)
6. CC1=CC1C(=O)Br.CS; activation energy 85 ± 1 kcal/mol, ΔE = +41 ± 1 kcal/mol  (loss of methanethiol)

---

Start: CCC/N=C\CN
1. C=C.C=NCCN; activation energy 59 ± 1 kcal/mol, ΔE = +26 ± 1 kcal/mol  (loss of ethylene)
2. C=N/C=C/N.CC; activation energy 81 ± 1 kcal/mol, ΔE = +14 ± 1 kcal/mol  (loss of ethane)
3. C=N.[C-]#[N+]CCC.[H][H]; activation energy 90 ± 1 kcal/mol, ΔE = +51 ± 1 kcal/mol

---

Start: C1NCSN1
1. C=NCNS; activation energy 55 ± 2 kcal/mol, ΔE = +15 ± 1 kcal/mol
2. C=NSCN; activation energy 60 ± 1 kcal/mol, ΔE = +7 ± 1 kcal/mol
3. C=NC[NH2+][S-]; activation energy 60 ± 1 kcal/mol, ΔE = +27 ± 1 kcal/mol
4. NCNC=S; activation energy 74 ± 1 kcal/mol, ΔE = -12 ± 1 kcal/mol

---

Start: C=C=C1C/C1=C/Br
1. C#CC1=C(CBr)C1; activation energy 58 ± 1 kcal/mol, ΔE = +3 ± 1 kcal/mol  ([1,5] hydrogen shift)
2. C=C=C=C/C=C\Br; activation energy 65 ± 2 kcal/mol, ΔE = -21 ± 1 kcal/mol
3. C=C1C2=C(C2)C1Br; activation energy 72 ± 1 kcal/mol, ΔE = +38 ± 1 kcal/mol  (ring closure (ring of 4))
4. C=CC#C/C=C/Br; activation energy 101 ± 2 kcal/mol, ΔE = -27 ± 1 kcal/mol

---

Start: CC(Cl)C1=C(O)CC1
1. C/C=C1\CCC1=O.Cl; activation energy 20 ± 1 kcal/mol, ΔE = +6 ± 1 kcal/mol  (loss of hydrogen chloride)
2. C=C(O)C(=C)C(C)Cl; activation energy 38 ± 1 kcal/mol, ΔE = -4 ± 1 kcal/mol  (ring opening)
3. C[C@@H](Cl)[C@H]1CCC1=O; activation energy 72 ± 1 kcal/mol, ΔE = -12 ± 1 kcal/mol
4. C.O=C1CC/C1=C\Cl; activation energy 75 ± 1 kcal/mol, ΔE = +11 ± 1 kcal/mol  (loss of methane)
5. CCC(=C=O)C(C)Cl; activation energy 76 ± 1 kcal/mol, ΔE = -9 ± 1 kcal/mol
6. C.O=C1CC/C1=C/Cl; activation energy 80 ± 1 kcal/mol, ΔE = +13 ± 1 kcal/mol  (loss of methane)

---

Start: C=C(C/C(F)=N/N)OC
1. C=C(CC#[N+][NH-])OC.F; activation energy 52 ± 1 kcal/mol, ΔE = +41 ± 1 kcal/mol  (loss of hydrogen fluoride)
2. C=C(/C=C(/F)NN)OC; activation energy 70 ± 1 kcal/mol, ΔE = +10 ± 1 kcal/mol  ([1,3] hydrogen shift)
3. C=C(/C=C(\F)NN)OC; activation energy 73 ± 1 kcal/mol, ΔE = +13 ± 1 kcal/mol  ([1,3] hydrogen shift)
4. CO[C@@H]1C[C@H]1/C(F)=N/N; activation energy 75 ± 1 kcal/mol, ΔE = +12 ± 1 kcal/mol
5. C=C=C/C(F)=N/N.CO; activation energy 80 ± 1 kcal/mol, ΔE = +32 ± 1 kcal/mol  (loss of methanol)
6. C#CC/C(F)=N/N.CO; activation energy 82 ± 1 kcal/mol, ΔE = +36 ± 1 kcal/mol  (loss of methanol)

---

Start: C[C@@]12CN[C@@H]1OCO2
1. CC1(OCO)C=NC1; activation energy 64 ± 1 kcal/mol, ΔE = +14 ± 1 kcal/mol
2. C=C1CNC1OCO; activation energy 71 ± 1 kcal/mol, ΔE = +18 ± 1 kcal/mol
3. CC1=CNC1OCO; activation energy 77 ± 1 kcal/mol, ΔE = +19 ± 1 kcal/mol
4. C[C@H]1CN[C@@H]1OC=O; activation energy 88 ± 2 kcal/mol, ΔE = -12 ± 1 kcal/mol

---

Start: C=NC(=S)Cl
1. ClC1=NCS1; activation energy 23 ± 1 kcal/mol, ΔE = -1 ± 1 kcal/mol  (ring closure (ring of 4))
2. S=C=NCCl; activation energy 33 ± 1 kcal/mol, ΔE = -17 ± 1 kcal/mol  ([1,3] shift of a group)
3. [CH]/N=C(\S)Cl; activation energy 54 ± 1 kcal/mol, ΔE = +38 ± 1 kcal/mol  ([1,4] hydrogen shift)
4. Cl.S=C1C=N1; activation energy 64 ± 1 kcal/mol, ΔE = +36 ± 1 kcal/mol  (loss of hydrogen chloride)